Computed reactions, easiest found (gas phase, electronic energies; relative to separate molecules; ±0.8 kcal/mol)

reaction, barrier, reaction energy (kcal/mol)
C/C=C(\N)P.CPC(C)=C=N>>CP[C@@H](C)C(=N)[C@@H](C)C(=N)P  29.6  -30.8
C/C=C(\N)P.CPC(C)=C=N>>C/C=C(/P)NC(=N)C(C)PC  42.8  -33.5
C/C=C(\N)P.CPC(C)=C=N>>C=C[C@@](N)(P)C(=N)[C@@H](C)PC  44.5  -21.5